Computed reactions, easiest found (gas phase, no zero-point energy; closed-shell steps only)

From NO[SiH2]C1(N)CC1
1. N[SiH2]OC1(N)CC1; barrier 194 ± 9 kJ/mol, ΔE -251 ± 2 kJ/mol
2. N[SiH](O)C1(N)CC1; barrier 204 ± 2 kJ/mol, ΔE -310 ± 2 kJ/mol
3. CCC(=N)[SiH2]ON; barrier 245 ± 9 kJ/mol, ΔE -39 ± 2 kJ/mol
4. NO[SiH2]C1([NH3+])[CH-]C1; barrier 283 ± 2 kJ/mol, ΔE 270 ± 2 kJ/mol